Lowest calculated barriers found (gas phase, electronic energies; products apart; ±3 kJ/mol)

product, barrier, reaction energy (kJ/mol)

**CNS[C@H](O)[C@@H](C)O[C@@H](O)S**
CNS[C@H](O)[C@@H](C)O.OC=S	150	24
CNS[C@H](O)[C@@H](C)O.O=CS	183	20